Calculated reactions (gas phase, no zero-point energy; relative to separate molecules; ±3 kJ/mol)

**C/C=C(\Cl)SC.C1=COCO1**

| product | barrier (kJ/mol) |
|---|---|
| C=C[C@@](Cl)(SC)[C@@H]1COCO1 | 157 |
| C=C[C@@](Cl)(SC)[C@H]1COCO1 | 164 |
| CS/C(Cl)=C/C/C=C\OCO | 351 |
| C/C=C(\Cl)SCC1COCO1 | 382 |